Isomers by computed energy, kJ/mol (gas phase, electronic energies; best shapes found; machine-learned potential, ±2 kJ/mol)

| isomer | energy |
|---|---|
| CC(=O)NCCC=N | 0 |
| CC(=O)NC1CCN1 | 53 |
| CC(=O)/N=C/CCN | 54 |